Calculated start, saddle point and product (gas phase, no zero-point energy; ±3 kJ/mol)

CS(=O)(=O)C1CO1.O=[N+]=O → CS(=O)(=O)C1OC[N+](=O)O1

Start (Å)
C -1.457 0.557 -1.857
O -2.286 0.398 -0.700
C -0.988 0.906 -0.513
S 0.074 -0.242 0.323
C -0.770 -0.538 1.830
O 1.321 0.459 0.595
O 0.181 -1.461 -0.425
H -1.127 -0.370 -2.303
H -1.744 1.366 -2.513
H -0.880 1.927 -0.167
H -1.751 -0.934 1.584
H -0.184 -1.273 2.380
H -0.842 0.393 2.385
O 3.859 0.611 0.052
N 3.408 -0.387 -0.182
O 3.028 -1.406 -0.444

Saddle point (Å), 209 kJ/mol above the start
C -0.305 0.485 -1.770
O -1.375 0.818 -0.811
C -0.419 0.681 0.059
S 0.131 -0.979 0.720
C -0.767 -1.001 2.226
O 1.518 -0.762 0.939
O -0.379 -1.954 -0.178
H -0.188 -0.581 -1.922
H -0.500 1.137 -2.616
H -0.039 1.575 0.563
H -1.832 -1.026 2.006
H -0.463 -1.933 2.707
H -0.475 -0.154 2.843
O 1.455 2.266 -1.221
N 1.362 1.127 -1.558
O 2.121 0.305 -1.945

Product (Å), -113 kJ/mol from the start
C 0.095 0.244 -2.176
O -1.077 0.399 -1.452
C -0.754 0.618 -0.125
S -0.365 -0.987 0.704
C -0.085 -0.571 2.381
O 0.874 -1.342 0.068
O -1.539 -1.770 0.562
H 0.500 -0.766 -2.218
H 0.031 0.743 -3.141
H -1.507 1.226 0.365
H -1.014 -0.217 2.821
H 0.222 -1.504 2.855
H 0.718 0.160 2.449
O 0.495 1.390 -0.173
N 1.078 1.037 -1.315
O 2.171 1.344 -1.564

Changing bonds at start, saddle and product (Å; atoms numbered as listed): C1–C3 1.46, 1.84, 2.25; C1–N15 5.23, 1.80, 1.53; C3–O14 4.89, 2.77, 1.47


C[C@@]([SiH3])(S)[C@H](C=S)N1C[C@@H]1P → CC([SiH3])=S.PC1CN1/C=C\S

Start (Å)
C -1.096 2.033 -1.385
C -0.516 1.266 -0.192
Si 1.316 1.745 -0.042
S -1.228 1.884 1.372
C -0.718 -0.267 -0.356
C -2.184 -0.600 -0.307
S -2.946 -1.534 0.763
N 0.046 -1.000 0.637
C 0.129 -2.435 0.402
C 1.322 -1.586 0.182
P 2.727 -1.482 1.363
H -2.176 1.899 -1.469
H -0.641 1.692 -2.319
H -0.905 3.098 -1.278
H 2.086 1.037 -1.090
H 1.851 1.424 1.289
H 1.394 3.197 -0.288
H -2.447 2.178 0.895
H -0.382 -0.518 -1.379
H -2.764 -0.118 -1.091
H -0.374 -2.821 -0.477
H 0.060 -3.054 1.286
H 1.589 -1.403 -0.855
H 1.966 -1.839 2.496
H 3.202 -2.798 1.149

Saddle point (Å), 125 kJ/mol above the start
C -1.415 2.402 -1.082
C -0.701 1.677 0.034
Si 1.164 1.916 0.187
S -1.478 1.499 1.523
C -0.407 -0.461 -0.775
C -1.773 -0.538 -0.945
S -2.875 -0.986 0.254
N 0.310 -1.002 0.295
C 0.063 -2.374 0.717
C 1.329 -2.017 0.020
P 2.939 -1.732 0.855
H -2.479 2.170 -1.089
H -0.984 2.169 -2.058
H -1.310 3.478 -0.921
H 1.870 1.343 -0.979
H 1.684 1.359 1.441
H 1.378 3.380 0.158
H -2.504 0.450 1.040
H 0.199 -0.133 -1.612
H -2.154 -0.109 -1.865
H -0.676 -2.929 0.155
H 0.064 -2.533 1.786
H 1.403 -2.343 -1.014
H 2.395 -1.590 2.151
H 3.270 -3.096 1.034

Product (Å), +39 kJ/mol from the start
C -1.676 2.449 -0.115
C -0.659 1.925 0.852
Si 1.156 2.175 0.406
S -1.070 1.209 2.255
C -0.191 -0.941 -1.611
C -1.497 -0.932 -1.903
S -2.855 -0.927 -0.793
N 0.365 -0.924 -0.316
C -0.029 -2.000 0.600
C 1.322 -1.999 -0.015
P 2.870 -1.503 0.835
H -2.688 2.345 0.267
H -1.588 1.905 -1.061
H -1.470 3.499 -0.334
H 1.379 1.848 -1.015
H 2.028 1.398 1.293
H 1.426 3.620 0.584
H -2.204 -0.459 0.280
H 0.530 -0.879 -2.416
H -1.794 -0.914 -2.941
H -0.749 -2.716 0.228
H -0.141 -1.696 1.633
H 1.467 -2.721 -0.813
H 2.257 -0.992 1.999
H 3.129 -2.771 1.407

Changing bonds at start, saddle and product (Å; atoms numbered as listed): C2–C5 1.56, 2.31, 3.81; S4–H18 1.34, 1.54, 2.82; S7–H18 3.75, 1.68, 1.34


BrC1CO1.[F-] → O=CCF.[Br-]

Start (Å)
C 0.482 -0.361 0.085
O 0.567 0.977 0.748
C -0.654 0.495 0.363
Br -1.896 0.056 1.823
H 0.644 -1.154 0.806
H 0.882 -0.430 -0.969
H -1.212 1.036 -0.388
F 1.250 -0.561 -2.488

Saddle point (Å), 25 kJ/mol above the start
C 0.626 -0.216 -0.134
O 0.718 1.224 0.665
C -0.437 0.683 0.203
Br -1.736 0.112 1.593
H 0.885 -0.998 0.550
H 1.130 -0.112 -1.073
H -1.028 1.224 -0.525
F -0.095 -1.859 -1.298

Product (Å), -222 kJ/mol from the start
C 0.457 -0.522 -0.398
O 0.909 1.724 0.284
C 0.091 0.907 -0.072
Br -1.915 -0.583 2.142
H -0.049 -1.183 0.303
H 1.538 -0.643 -0.386
H -0.969 1.155 -0.206
F -0.002 -0.795 -1.691

Bond lengths, start to saddle to product (Å; atoms in order): C1–O2 1.50, 1.65, 2.39; C3–Br4 1.97, 1.99, 3.34; C1–F8 2.69, 2.14, 1.40